Loss of hydrogen fluoride, calculated barrier and reaction energy (gas phase, no zero-point energy; products apart; closed-shell steps only; machine-learned potential, ±1.9 kJ/mol)

barrier, reaction energy in kJ/mol
COCCF → C1COC1.F: 392, 55
CSCC(F)C(=N)C(C)=O → CS/C=C/C(=N)C(C)=O.F: 279, 47
CCC(F)F → C/C=C/F.F: 289, 94
CC1=NNCC(F)O1 → CC1=NNC=CO1.F: 267, 97
CS(=O)(=O)CCC(F)F → F.O=S1(=O)CCC(F)C1: 403, 19
FCCCF → C=CCF.F: 265, 61